Isomers, calculated energies in eV (gas phase, electronic energies; best shapes found; machine-learned potential, ±0.03 eV)

isomer,energy
CCCC(C)CC#N,0.00
C[C@@H]1CC(=N)[C@@H](C)C1,0.05
CCCC(C)C=C=N,1.20
CCCC(C)C#CN,1.69

---

isomer,energy
C[C@@H]1NCN[C@]1(C)S,0.00
C=N[C@@H](C)[C@](C)(N)S,0.31
C[C@@H]1N(C)S[C@@]1(C)N,0.74
C=N[C@@H](C)[C@](C)([NH3+])[S-],1.08

---

isomer,energy
N=C=NC(N)C#CC=O,0.00
N/C=N/C1=C=C=CON1,3.39
NC1N=C2NOC=C=C21,3.47

---

isomer,energy
C[C@@H]1C[C@H](C)/C(=N/CBr)O1,0.00
C=N/C(Br)=C(/C)CC(C)O,0.95
CC(=C=NCBr)CC(C)O,1.38

---

isomer,energy
C=C[SiH2]Cc1ccncc1C,0.00
Cc1cnccc1C[SiH]1CC1,0.32
CC1=C2C[Si@@H]3C[C@@H]3[C@H]2C=NC1,1.35
C=C1C=NCC=C1C[SiH]1CC1,1.61
[C-]#[N+]/C=C\C(=C\C)C[SiH]1CC1,2.61
CC1C=NC=C=C1C[SiH]1CC1,3.64
CC1=C2CC=NC1[Si]1(CC1)C2,3.76

---

isomer,energy
C/[NH+]=C1\CC(C)(C)O1,0.00
CN=C=[O+]C(C)(C)C,0.99
C/N=C(\C)[O+]=C(C)C,1.05
CN=C=[O+]CC(C)C,1.46
CC(C)=[O+][C]N(C)C,2.30

---

isomer,energy
CC1N=CNCN1,0.00
C=NC(C)NC=N,0.45
C=NC(C)/N=C\N,0.51
C=C/N=C\NCN,0.88
CC1N=C[N-]C[NH2+]1,1.39

---

isomer,energy
COC1=NCC(=O)C1,0.00
COC1=CC(=O)CN1,0.06
COC1=NCC(O)=C1,0.29
COC1=NC=C(O)C1,0.56
C=N/C(=C\C=O)OC,1.21
C=C(/N=C\C=O)OC,1.66

---

isomer,energy
C[C@](N)(Cl)[C@](C)(S)C#N,0.00
C[C@](Cl)(C#N)[C@](C)(N)S,0.23
C[C@]1(Cl)C(=N)S[C@@]1(C)N,0.34
C[C@](Cl)(C#N)[C@](C)([NH3+])[S-],0.98

---

isomer,energy
C=CC(C)O/N=C(\Cl)C(=O)S,0.00
C=CC(C)O/N=C(\Cl)C(O)=S,0.19
C/C=C/CC(Cl)(N=O)C(O)=S,0.57
C/C=C\CC(Cl)(N=O)C(O)=S,0.64